Calculated reactions, lowest barriers found (gas phase, no zero-point energy; relative to separate molecules; products apart, ions in contact; closed-shell steps only)

Reactions of CC1C=C1CS.NC(N)=C=CO
  CC1C=C1CS.N=C(N)/C=C\O   Ea = 11 ± 4 kJ/mol, reaction energy -145 ± 4 kJ/mol


Reactions of C[C@]12NC[C@H]1[C@@]2(Cl)C(=O)Br
  CC1(Cl)NCC=C1C(=O)Br   Ea = 68 ± 3 kJ/mol, reaction energy -179 ± 3 kJ/mol
  CC1=NCC1/C(Cl)=C(\O)Br   Ea = 77 ± 3 kJ/mol, reaction energy -13 ± 3 kJ/mol
  C[C@@]12[C@H]3CN1[C@](O)(Br)[C@]32Cl   Ea = 245 ± 3 kJ/mol, reaction energy 78 ± 3 kJ/mol


Reactions of CC(N)(/C=C\N)CNN
  C/C(N)=C\C=N.CNN   Ea = 265 ± 3 kJ/mol, reaction energy 65 ± 3 kJ/mol
  CC(N)(C=N)/C=C\N.N   Ea = 315 ± 3 kJ/mol, reaction energy -54 ± 3 kJ/mol  (loss of ammonia)
  C.N=C/C=C(\N)CNN   Ea = 354 ± 3 kJ/mol, reaction energy 29 ± 3 kJ/mol  (loss of methane)


Reactions of C/C(=C\Br)N=C=C=O
  CC1=NC(=C=O)C1Br   Ea = 103 ± 2 kJ/mol, reaction energy -52 ± 2 kJ/mol  (ring closure (ring of 4))


Reactions of CC(C)(C)[S+]=C=NC[SiH3]
  C[SiH2]N=C=[S+]C(C)(C)C   Ea = 199 ± 3 kJ/mol, reaction energy -153 ± 3 kJ/mol
  C=[N+]([SiH3])[C]SC(C)(C)C   Ea = 243 ± 3 kJ/mol, reaction energy 159 ± 3 kJ/mol  ([1,2] shift of a group)
  CC1(C)C[S+]1/C=N/C[SiH3]   Ea = 266 ± 3 kJ/mol, reaction energy 68 ± 3 kJ/mol
  CC1(C)C[SiH2]CN=C=[S+]1.[H][H]   Ea = 405 ± 3 kJ/mol, reaction energy 97 ± 3 kJ/mol  (loss of hydrogen)
  CC(C)(C)[SH+]C1=NC1[SiH3]   Ea = 413 ± 3 kJ/mol, reaction energy 226 ± 3 kJ/mol


Reactions of CO[C@]1(S)C[C@@H]1C
  CC1CC1=S.CO   Ea = 188 ± 2 kJ/mol, reaction energy 104 ± 2 kJ/mol  (loss of methanol)
  CCCC(=S)OC   Ea = 227 ± 2 kJ/mol, reaction energy -102 ± 2 kJ/mol
  COC(=S)C(C)C   Ea = 232 ± 2 kJ/mol, reaction energy -106 ± 2 kJ/mol


Reactions of C=N[C@H]1ONC=C[C@@H](F)C1=S
  F[C@H]1C(=S)[C@H]2NC[C@@H]1C=NO2   Ea = 155 ± 3 kJ/mol, reaction energy -88 ± 3 kJ/mol
  C=NC(=O)C(=S)C(F)CC=N   Ea = 179 ± 3 kJ/mol, reaction energy -171 ± 3 kJ/mol
  CN1[C@H]2ON=C[C@@H]1[C@@H](F)C2=S   Ea = 197 ± 3 kJ/mol, reaction energy -72 ± 3 kJ/mol


Reactions of C[C@H](C=O)/C=C/O[C@H](C)O
  CC(C=O)CC=O.CC=O   Ea = 150 ± 2 kJ/mol, reaction energy 15 ± 2 kJ/mol  (loss of acetaldehyde)
  CC(C=O)/C=C/O.CC=O   Ea = 202 ± 2 kJ/mol, reaction energy 52 ± 2 kJ/mol  (loss of acetaldehyde)
  CC1=CO[C@H](O[C@H](C)O)C1   Ea = 250 ± 2 kJ/mol, reaction energy -39 ± 2 kJ/mol
  C=CO/C=C/C(C)C=O.O   Ea = 298 ± 2 kJ/mol, reaction energy 90 ± 2 kJ/mol  (loss of water)
  CC(=C/O)/C=C/OC(C)O   Ea = 312 ± 2 kJ/mol, reaction energy 13 ± 2 kJ/mol  ([1,3] hydrogen shift)
  C.CC(C=O)/C=C/OC=O   Ea = 373 ± 2 kJ/mol, reaction energy 13 ± 2 kJ/mol  (loss of methane)


Reactions of O=C1C(=S)[C@H]2CC=N[C@@H]12
  O=C=C1S[C@@H]2C[C@H]1C=N2   Ea = 97 ± 3 kJ/mol, reaction energy -17 ± 3 kJ/mol  ([3,3] sigmatropic shift)
  O=C1C=N[C@H]2C[C@H]2C1=S   Ea = 159 ± 9 kJ/mol, reaction energy 13 ± 3 kJ/mol  ([1,3] shift of a group)
  O=C1C=NC2CC=C1S2   Ea = 219 ± 3 kJ/mol, reaction energy 88 ± 3 kJ/mol  ([3,3] sigmatropic shift)
  OC(=C=S)C1C=CC=N1   Ea = 249 ± 3 kJ/mol, reaction energy 50 ± 3 kJ/mol


Reactions of C/C=C/[Si@H](Br)[C@@H](N)O
  C/C=C/[SiH](O)C=[NH2+].[Br-]   Ea = 66 ± 2 kJ/mol, reaction energy 18 ± 2 kJ/mol  (loss of bromide)
  C/C=C/[SiH](Br)C=O.N   Ea = 172 ± 2 kJ/mol, reaction energy 68 ± 2 kJ/mol  (loss of ammonia)
  C/C=C/[SiH](Br)C=N.O   Ea = 236 ± 2 kJ/mol, reaction energy 60 ± 2 kJ/mol  (loss of water)
  C[C@H]1C[Si@H](Br)[C@@H](N)O1   Ea = 249 ± 2 kJ/mol, reaction energy -30 ± 2 kJ/mol
  C/C=C/[Si](Br)=C/N.O   Ea = 254 ± 2 kJ/mol, reaction energy 140 ± 2 kJ/mol  (loss of water)


Reactions of C=C1C(P(CC)OC)N1OC
  C=O.CCP(OC)C1N=C1C   Ea = 127 ± 4 kJ/mol, reaction energy -118 ± 3 kJ/mol  (loss of formaldehyde)
  C=C=NCP(CC)OC.C=O   Ea = 197 ± 3 kJ/mol, reaction energy -138 ± 3 kJ/mol  (loss of formaldehyde)
  C=C1N=C1P(CC)OC.CO   Ea = 234 ± 3 kJ/mol, reaction energy -55 ± 3 kJ/mol  (loss of methanol)


Reactions of C=C=N/C(S)=C/OP
  CC#[N+]/C([S-])=C/OP   Ea = 110 ± 2 kJ/mol, reaction energy 64 ± 2 kJ/mol  ([1,5] hydrogen shift)
  C=C1N=C(S)C1OP   Ea = 137 ± 2 kJ/mol, reaction energy -3 ± 2 kJ/mol  (ring closure (ring of 4))
  C=C=[NH+]/C([S-])=C/OP   Ea = 180 ± 3 kJ/mol, reaction energy 145 ± 2 kJ/mol  ([1,3] hydrogen shift)
  C#C/N=C(/S)COP   Ea = 246 ± 2 kJ/mol, reaction energy 36 ± 2 kJ/mol  ([1,5] hydrogen shift)
  CC#N.POC#CS   Ea = 265 ± 2 kJ/mol, reaction energy 76 ± 2 kJ/mol